Lowest calculated barriers found (gas phase, no zero-point energy; products apart; machine-learned potential, ±1 kcal/mol)

C=CC(OC/C=C/CCl)c1ccco1

| product | barrier (kcal/mol) | reaction energy (kcal/mol) |
|---|---|---|
| C/C=C\c1ccco1.O=C/C=C/CCl | 49.9 | -2.8 |
| C=CC1C=C/C(=C\OC/C=C/CCl)O1 | 89.7 | 15.1 |